Calculated relative energies of isomers, kcal/mol (gas phase, no zero-point energy; best shapes found; machine-learned potential)

CCC1=CC(C)CC(=N)S1  0.0
CCC(=S)CC(C)CC#N  2.1 ± 0.7
CC/C(S)=C/C(C)C=C=N  34.4 ± 0.7
CCC1=[S+]C([NH-])=CC(C)C1  56.1 ± 2.1

C/C=C/C(=S)OC  0.0
COC1(S)C=C1C  45.5 ± 0.5
COC1=C(C)C1S  47.8 ± 0.5

C[C@@H]1N=C[C@@H](N)O1  0.0
NC1CN=CCO1  8.1 ± 0.5
N[C@@H]1CN2C[C@H]2O1  26.2 ± 0.5
N=CCN1CC1O  34.1 ± 0.5
CN1CC1OC=N  35.0 ± 0.5
NC(O)CN1C=C1  75.2 ± 0.5

CC(=O)C(O)SNCS  0.0
C/C(O)=C(\O)SNCS  8.8 ± 0.6
C=C(O)C(O)SNCS  13.5 ± 0.6
CC(=O)C(O)S[NH2+]C[S-]  20.4 ± 0.6

CC[C@@](C)(N)[C@H]1C=NCO1  0.0
C=NCC(=O)C(C)(N)CC  5.5 ± 0.7
CCC1(C)NN(C)CC1=O  13.5 ± 0.7
C=[NH+]/C=C(\[O-])C(C)(N)CC  14.9 ± 0.7

CC1C=C(C(=N)Cl)C1  0.0
C[C@@H]1CC(=C=N)[C@@H]1Cl  13.0 ± 0.6
C[C@@H]1C[C@]2(C=N2)[C@@H]1Cl  25.9 ± 0.6